Dissociation, calculated barrier (gas phase, no zero-point energy; machine-learned potential)

barrier in kJ/mol
CC1(C(N)(N)Cl)CO1 | CC1(C(N)=[NH2+])CO1.[Cl-] | 30 ± 2
C=NC(N)(Br)/C=C/S | C=NC(=[NH2+])/C=C/S.[Br-] | 40 ± 2
CC[C@H](N)C[C@](N)(Cl)[C@H](C)O | CC[C@H](N)CC(=[NH2+])[C@H](C)O.[Cl-] | 79 ± 3
CC(C)(NN)C(Cl)N=S | CC(C)=[NH+]N.[S-]/N=C/Cl | 102 ± 9
CC/N=C1\N=C=CC1Cl | CC/N=C1/C=CC#[N+]1.[Cl-] | 104 ± 9
NC([O-])/C=C/c1cccs1 | NC=O.[CH-]=Cc1cccs1 | 108 ± 3
N[C@]1(Cl)CO[C@@H](Cl)[C@@H]1O | [Cl-].[NH2+]=C1CO[C@@H](Cl)[C@@H]1O | 117 ± 3